Computed reactions, easiest found (electronic energies, gas phase; products apart; from a machine-learned potential)

# FC1(S)C=CCC1
* F.S=C1C=CCC1, Ea = 1.72 ± 0.02 eV, ΔE = 0.14 ± 0.02 eV  (loss of hydrogen fluoride)
* F.SC1=CC=CC1, Ea = 2.12 ± 0.02 eV, ΔE = 0.39 ± 0.02 eV  (loss of hydrogen fluoride)
* FC1=CC=CC1.S, Ea = 2.18 ± 0.02 eV, ΔE = 0.86 ± 0.02 eV  (loss of hydrogen sulfide)
* F.SC1=CCC=C1, Ea = 2.19 ± 0.02 eV, ΔE = 0.40 ± 0.02 eV  (loss of hydrogen fluoride)
* FC1=CCC=C1.S, Ea = 2.65 ± 0.09 eV, ΔE = 0.82 ± 0.02 eV  (loss of hydrogen sulfide)
* F[C@@]12CCC[C@@H]1S2, Ea = 2.65 ± 0.02 eV, ΔE = -0.11 ± 0.02 eV
* C=CCCC(F)=S, Ea = 3.38 ± 0.02 eV, ΔE = 0.50 ± 0.02 eV